Reactions found by calculation (gas phase, electronic energies; products apart; from a machine-learned potential)

C[O:3][CH2:2][PH:1]C1CC1 → C1CC1[P:1]=[CH2:2].C[OH:3] (loss of methanol): broken P1–H4, C2–O3; formed O3–H4; activation energy 229 ± 2 kJ/mol, energy change 57 ± 2 kJ/mol

COCP[CH:1]1[CH2:2][CH2:3]1 → COCP[CH2:1][CH:3]=[CH2:2] (rearrangement): broken C1–C2, C3–H4; formed C1–H4; activation energy 288 ± 9 kJ/mol, energy change -16 ± 2 kJ/mol

COC[PH:1][CH:2]1C[CH2:3]1 → COC/[P:1]=[CH:2]/C[CH3:3] (rearrangement): broken P1–H4, C2–C3; formed C3–H4; activation energy 293 ± 9 kJ/mol, energy change -24 ± 2 kJ/mol

C1C[CH:1]1PC[O:2][CH3:3] → C1C[C:1]1(PC[OH:2])[CH3:3] (rearrangement): broken C1–H4, O2–C3; formed C1–C3, O2–H4; activation energy 443 ± 2 kJ/mol, energy change -45 ± 2 kJ/mol

* * *

CS([CH2:2][PH:1]O)=[O:3] → C[S+]([CH2-:2])[O:3][PH:1]O ([1,3] shift of a group): broken P1–C2; formed P1–O3; activation energy 163 ± 2 kJ/mol, energy change 50 ± 2 kJ/mol

CS([CH2:1]PO)=[O:2] → C[S+]([CH-:1]PO)[OH:2] ([1,3] hydrogen shift): broken C1–H3; formed O2–H3; activation energy 190 ± 2 kJ/mol, energy change 91 ± 2 kJ/mol

C[S:3](=O)[CH2:2][PH:1]O → C[SH:3]=O.O[P:1]=[CH2:2] (fragmentation): broken P1–H4, C2–S3; formed S3–H4; activation energy 197 ± 2 kJ/mol, energy change 116 ± 2 kJ/mol

OPCS([CH3:1])=[O:2] → OPC[S+]([CH2-:1])[OH:2] ([1,3] hydrogen shift): broken C1–H3; formed O2–H3; activation energy 217 ± 2 kJ/mol, energy change 126 ± 2 kJ/mol

C[S:2](C[PH:1]O)=[O:3] → C[S:2]C[P:1](O)[OH:3] (rearrangement): broken P1–H4, S2–O3; formed P1–O3, O3–H4; activation energy 225 ± 9 kJ/mol, energy change -180 ± 2 kJ/mol